Easiest reactions found, calculated (gas phase, electronic energies; products apart; closed-shell steps only; machine-learned potential)

reactant: O=C/C=C/[C@H](O)[C@@H]1CO1
product: O=CCC(C=O)/C=C/O
barrier: 57.6 ± 0.4 kcal/mol
reaction energy: -21.3 ± 0.4 kcal/mol

reactant: O=C/C=C/[C@H](O)[C@@H]1CO1
product: O=C/C=C/C(O)CC=O
barrier: 59.1 ± 2.0 kcal/mol
reaction energy: -22.9 ± 0.4 kcal/mol

reactant: O=C/C=C/[C@H](O)[C@@H]1CO1
product: O=C/C=C/C(O)=C\CO
barrier: 63.2 ± 0.4 kcal/mol
reaction energy: -15.9 ± 0.4 kcal/mol

reactant: O=C/C=C/[C@H](O)[C@@H]1CO1
product: CC(=O)C(O)/C=C/C=O
barrier: 66.5 ± 2.1 kcal/mol
reaction energy: -28.5 ± 0.4 kcal/mol

reactant: O=C/C=C/[C@H](O)[C@@H]1CO1
product: OC=C=C[C@H](O)[C@@H]1CO1
barrier: 73.0 ± 0.4 kcal/mol
reaction energy: 24.7 ± 0.4 kcal/mol

reactant: O=C/C=C/[C@H](O)[C@@H]1CO1
product: O/C=C\C=C/OC1CO1
barrier: 77.6 ± 2.1 kcal/mol
reaction energy: 11.7 ± 0.4 kcal/mol

reactant: O=C/C=C/[C@H](O)[C@@H]1CO1
product: C1CO1.O=C/C=C/C=O
barrier: 86.8 ± 0.4 kcal/mol
reaction energy: 17.5 ± 0.4 kcal/mol

reactant: O=C(/C=C\C(O)CCl)[N+](=O)[O-]
product: O=NOC(=O)/C=C\C(O)CCl
barrier: 28.4 ± 0.8 kcal/mol
reaction energy: -13.1 ± 0.8 kcal/mol

reactant: O=C(/C=C\C(O)CCl)[N+](=O)[O-]
product: O=C=C[C@H](ON=O)[C@@H](O)CCl
barrier: 31.9 ± 0.8 kcal/mol
reaction energy: 0.8 ± 0.8 kcal/mol

reactant: NC(=O)C(=O)/C=C\C(O)C=O
product: NC(=O)/C(O)=C/C=C(/O)C=O
barrier: 25.2 ± 0.8 kcal/mol
reaction energy: -6.1 ± 0.8 kcal/mol

reactant: NC(=O)C(=O)/C=C\C(O)C=O
product: NC(=O)C1=C[C@H]2O[C@@H](O1)[C@@H]2O
barrier: 40.7 ± 0.8 kcal/mol
reaction energy: 19.8 ± 0.8 kcal/mol

reactant: NC(=O)C(=O)/C=C\C(O)C=O
product: NC(=O)[C@]1(O)C=C[C@@H](C=O)O1
barrier: 43.0 ± 0.8 kcal/mol
reaction energy: -2.7 ± 0.8 kcal/mol

reactant: NC(=O)C(=O)/C=C\C(O)C=O
product: N=C(O)C(=O)/C=C\C(O)C=O
barrier: 55.6 ± 0.8 kcal/mol
reaction energy: 13.7 ± 0.8 kcal/mol

reactant: NC(=O)C(=O)/C=C\C(O)C=O
product: NC=O.O=C=C/C=C(/O)C=O
barrier: 63.6 ± 0.8 kcal/mol
reaction energy: 24.1 ± 0.8 kcal/mol

reactant: N#CCC(O)/C=C/C=O
product: C=C=N.O=C/C=C/C=O
barrier: 51.1 ± 0.6 kcal/mol
reaction energy: 39.4 ± 0.6 kcal/mol

reactant: N#CCC(O)/C=C/C=O
product: C=C=NC(C=O)/C=C\O
barrier: 51.3 ± 0.6 kcal/mol
reaction energy: 29.6 ± 0.6 kcal/mol

reactant: N#CCC(O)/C=C/C=O
product: N#CC[C@H]1O[C@@H]1/C=C\O
barrier: 53.2 ± 0.6 kcal/mol
reaction energy: 17.1 ± 0.6 kcal/mol

reactant: N#CCC(O)/C=C/C=O
product: N#C[C@H]1[C@H](O)[C@@H]1/C=C\O
barrier: 59.6 ± 0.6 kcal/mol
reaction energy: 16.5 ± 0.6 kcal/mol

reactant: N#CCC(O)/C=C/C=O
product: N#C[C@H]1OC=CC[C@@H]1O
barrier: 72.4 ± 2.1 kcal/mol
reaction energy: -0.3 ± 0.6 kcal/mol

reactant: N#CCC(O)/C=C/C=O
product: N#C[C@H]1OC=CC[C@H]1O
barrier: 73.3 ± 2.1 kcal/mol
reaction energy: -0.1 ± 0.6 kcal/mol

reactant: N#CCC(O)/C=C/C=O
product: C=C=N.O=CC=C=CO
barrier: 81.6 ± 0.6 kcal/mol
reaction energy: 62.2 ± 0.6 kcal/mol

reactant: N#CCC(O)/C=C/C=O
product: N#CCC=C=CC=O.O
barrier: 82.2 ± 0.7 kcal/mol
reaction energy: 25.5 ± 0.6 kcal/mol

reactant: CC(=O)C(=O)/C=C\C(O)[SiH3]
product: CC(=O)C1=CCC(O)[SiH2]O1
barrier: 30.2 ± 0.7 kcal/mol
reaction energy: -40.0 ± 0.7 kcal/mol

reactant: CC(=O)C(=O)/C=C\C(O)[SiH3]
product: C=CC(=O)C(C)=O.O=C[SiH3]
barrier: 100.4 ± 0.7 kcal/mol
reaction energy: 22.4 ± 0.7 kcal/mol

reactant: Cc1ccc(C(=O)/C=C/C(O)CCO)cc1
product: C=CC(=O)c1ccc(C)cc1.O=CCCO
barrier: 93.7 ± 0.7 kcal/mol
reaction energy: 16.7 ± 0.6 kcal/mol